Calculated reactions, lowest barriers found (electronic energies, gas phase; products apart, ions in contact; closed-shell steps only; from a machine-learned potential, ±0.7 kcal/mol)

Reactant: CC(=O)[S+]=C=NCCN
Product: C1C[NH2+]1.CC(=O)SC#N
Barrier: 22.8 kcal/mol
Reaction energy: 6.3 kcal/mol

Reactant: CC(=O)[S+]=C=NCCN
Product: CC(=O)/[S+]=C/N=C\CN
Barrier: 62.2 kcal/mol
Reaction energy: 3.7 kcal/mol

---

Reactant: CC[C@@H](F)C[C@@H](C)CCN
Product: C/C=C\CC(C)CCN.F
Barrier: 60.1 kcal/mol
Reaction energy: 14.6 kcal/mol

Reactant: CC[C@@H](F)C[C@@H](C)CCN
Product: C=C[C@H](C)C[C@H](F)CC.N
Barrier: 72.3 kcal/mol
Reaction energy: 13.9 kcal/mol